Calculated relative energies of isomers, kJ/mol (gas phase, no zero-point energy; best shapes found; from a machine-learned potential, ±3 kJ/mol)

C=C(N=C(C)C)C(=O)CC < C=C(C)/N=C(C)/C(O)=C/C < C=C(N=C(C)C)/C(O)=C/C < C=C(C)/N=C(C)\C(O)=C\C < CC(C)=[NH+]C1=C([O-])C(C)C1
0, 15, 36, 40, 101

CC1=C(N)SCCC1=S < CC1C(=N)SCCC1=S < CC(C#N)C(=S)CCS < C=CC(=S)C(C)C(=N)S < CC(=C=N)C(=S)CCS < CC(C=N)C(=S)CC=S < CC1C(=[NH2+])SCC=C1[S-]
0, 36, 60, 106, 125, 137, 141